Computed reactions and their energies (electronic energies, gas phase; products apart; closed-shell steps only; ±0.6 kcal/mol)

C/[CH:1]=N/[CH2:2][C:3](P)=[NH:4] → C[C@@H:1]1N=[CH:2][C@H:3](P)[NH:4]1 (rearrangement): broken C2–H5; formed C1–N4, C3–H5; ΔE = -10.0 kcal/mol

N=C(P)C/[N:2]=C/[CH3:1] → N=C(P)C[NH:2]C=[CH2:1] ([1,3] hydrogen shift): broken C1–H3; formed N2–H3; ΔE = +5.5 kcal/mol

C1CC2(C1)CCC(=[CH2:1])C2=[O:2] → C1CC2(C1)CCC1=C2[O:2][CH2:1]1 (ring closure (ring of 4)): formed C1–O2; ΔE = +48.3 kcal/mol

C=C1C[CH2:1][C:2]2(CCC2)[C:3]1=O → C=C(C[CH:1]=[C:2]1CCC1)[CH:3]=O (rearrangement): broken C1–H4, C2–C3; formed C3–H4; ΔE = +22.6 kcal/mol

CC(C)(Cl)C(CC[SiH3:3])C[CH:1]=[O:2] → CC(C)(Cl)C1CC[SiH2:3][O:2][CH2:1]C1 (rearrangement): broken Si3–H4; formed C1–H4, O2–Si3; ΔE = -36.2 kcal/mol

C[C:1](C(CC=O)CC[SiH3])([CH3:2])[Cl:3] → C[C:1](C(CC=O)CC[SiH3])=[CH2:2].[ClH:3] (loss of hydrogen chloride): broken C1–Cl3, C2–H4; formed Cl3–H4; ΔE = +20.3 kcal/mol

CC(C)(Cl)C(C[CH:1]=[O:2])C[CH2:3][SiH3:4] → CC(C)(Cl)[C@H]1C[C@@H:1]([O:2][SiH3:4])[CH2:3]C1 (rearrangement): broken C3–Si4; formed C1–C3, O2–Si4; ΔE = -31.7 kcal/mol

CC(C)(Cl)C(C[CH:1]=[O:2])C[CH2:3][SiH3] → CC(C)(Cl)[C@H]1C[C@@H:1]([OH:2])[C@@H:3]([SiH3])C1 (rearrangement): broken C3–H4; formed C1–C3, O2–H4; ΔE = -8.5 kcal/mol

CC(C)(Cl)[CH:1](CC[SiH3])[CH2:2][CH:3]=O → CC(C)(Cl)[CH2:1]CC[SiH3].O=[C:3]=[CH2:2] (loss of ketene): broken C1–C2, C3–H4; formed C1–H4; ΔE = +19.5 kcal/mol

C[C:1](C)(Cl)[CH:2](CC[SiH3])[CH2:3]C=O → C[CH:1](C)Cl.O=C/[CH:3]=[CH:2]\CC[SiH3] (fragmentation): broken C1–C2, C3–H4; formed C1–H4; ΔE = +22.0 kcal/mol

CO[C@:1]1(Cl)[CH2:2][C@:3]1(C)C(SN)=[O:4] → CO/[C:1](Cl)=[CH:2]\[C:3](C)=C(\SN)[OH:4] (rearrangement): broken C1–C3, C2–H5; formed O4–H5; ΔE = +7.8 kcal/mol

C=C1C(=O)[C@H](C)[C@@H:1]2[NH:2][C@H:3]12 → C=C1C(=O)C(C)[C:1](=[NH:2])[CH2:3]1 (rearrangement): broken C1–H4, N2–C3; formed C3–H4; ΔE = -16.7 kcal/mol

C=C1C(=[O:1])[C@H:2](C)[C@H:3]2[C@@H]1[NH:4]2 → C=C(/C([OH:1])=[CH:2]/C)C1[CH:3]=[N:4]1 (rearrangement): broken C2–C3, N4–H5; formed O1–H5; ΔE = +35.8 kcal/mol

C=[C:1]1C(=[O:2])[C@H](C)[C@@H]2[NH:3][C@@H:4]21 → C=[C:1]=C([C@H](C)[C@@H]1[N:3]=[CH:4]1)[OH:2] (rearrangement): broken C1–C4, N3–H5; formed O2–H5; ΔE = +53.3 kcal/mol

O=[C:2]1C(=[CH2:1])[C@H]2N[C@H]2[C@H:3]1[CH3:4] → O=[C:2]=C([C@H]1N[C@H]1[CH:3]=[CH2:4])[CH3:1] (rearrangement): broken C2–C3, C4–H5; formed C1–H5; ΔE = +26.0 kcal/mol

C[C@H:2]1C(=O)C(=[CH2:1])[C@H:4]2N[C@@H:3]12 → C[c:2]1c(=O)c([CH3:1])[cH:4][nH][cH:3]1 (rearrangement): broken C2–H5, C3–C4; formed C1–H5; ΔE = -38.9 kcal/mol

ClC1=CC[NH:3][CH:2]1[F:1] → ClC1=CC[N:3]=[CH:2]1.[FH:1] (loss of hydrogen fluoride): broken F1–C2, N3–H4; formed F1–H4; ΔE = +6.0 kcal/mol

ClC1=C[CH2:3]N[CH:2]1[F:1] → Clc1c[cH:3][nH][cH:2]1.[FH:1] (loss of hydrogen fluoride): broken F1–C2, C3–H4; formed F1–H4; ΔE = -7.8 kcal/mol

F[CH:1]1[NH:2]CC=[C:3]1Cl → F/[CH:1]=[N:2]\C/C=[CH:3]/Cl (rearrangement): broken C1–C3, N2–H4; formed C3–H4; ΔE = +12.7 kcal/mol

FC1[NH:1]C[CH:2]=[C:3]1Cl → F[C@@H]1[N:1]2C[C@H:2]2[C@H:3]1Cl (rearrangement): broken N1–H4; formed N1–C2, C3–H4; ΔE = +32.1 kcal/mol

FC1[NH:1]C[CH:2]=[C:3]1Cl → F[C@@H]1[N:1]2C[CH2:2][C@:3]12Cl (rearrangement): broken N1–H4; formed N1–C3, C2–H4; ΔE = +34.9 kcal/mol

FC1C(Cl)=C[CH2:2][NH:1]1 → FC1C(Cl)=C[CH:2]=[N:1]1.[H:3][H:4] (loss of hydrogen): broken N1–H3, C2–H4; formed H3–H4; ΔE = +33.3 kcal/mol